Loss of hydrogen chloride: 15 computed examples (electronic energies, gas phase; products apart, ions in contact; closed-shell steps only; machine-learned potential)

reaction energy, barrier in kcal/mol
CN1C[C@@H](N)N([C@@H](O)Cl)N1 | CN1CC(N)N(C=O)N1.Cl | -1.4 ± 0.7 | 16.9 ± 0.7
C/C=C1/CC(Cl)NN(C)C1 | C/C=C1/CC=NN(C)C1.Cl | 7.9 ± 0.7 | 19.2 ± 0.7
C[C@@]1(F)C[C@](N)(Cl)O1 | CC1(F)CC(=N)O1.Cl | 8.4 ± 0.6 | 20.3 ± 0.6
C[C@@H]1OC2=C[C@@H](CN[C@@H]2Cl)O1 | C[C@@H]1OC2=C[C@@H](CN=C2)O1.Cl | 15.6 ± 0.8 | 21.9 ± 0.8
C=CC(C)CNCCl | C=CC(C)CN=C.Cl | 18.0 ± 0.6 | 26.4 ± 0.6
NNCCl | C=NN.Cl | 12.2 ± 0.3 | 26.7 ± 0.3
CC(O)([OH2+])CCl | CC(=[OH+])CO.Cl | 10.3 ± 0.4 | 37.0 ± 0.4
CC(/N=C\SCl)C(N)N | C[C@@H]1N=CSN[C@H]1N.Cl | 5.0 ± 0.6 | 37.5 ± 0.6
C=CCC(C)(C)Cl | C=CC=C(C)C.Cl | 16.1 ± 0.5 | 50.9 ± 0.5
C=CCC(C)(C)Cl | C=CCC(=C)C.Cl | 21.4 ± 0.5 | 51.5 ± 0.5
C[C@@H](Cl)[C@@H](C)CCO | C=CC(C)CCO.Cl | 20.9 ± 0.6 | 54.0 ± 0.6
C=C(C)[C@@](C)(Cl)[C@H](O)SC | C=C(C)/C(C)=C(/O)SC.Cl | 14.9 ± 0.7 | 55.0 ± 0.7
CSC(C)(C)CC(C)Cl | C=CCC(C)(C)SC.Cl | 20.1 ± 0.6 | 56.7 ± 0.6
O[C@@H]1CO[C@H]1CCl | C=C1OCC1O.Cl | 15.6 ± 0.5 | 66.7 ± 0.5
CC[SiH](Cl)C(C)C | CC[SiH]=C(C)C.Cl | 76.9 ± 0.5 | 79.1 ± 0.5